Computed activation energies (gas phase, electronic energies; relative to separate molecules; closed-shell steps only; machine-learned potential, ±0.8 kcal/mol)

F[C:3]1=CN=[CH:4]C1.NC1[CH:1]=[C:2]1CBr>>N[C@H]1[C@H:1]2[C@:2]1(CBr)[C@@:3]1(F)C=N[C@@H:4]2C1
formed C1-C4, C2-C3
barrier 7.2 kcal/mol

F[C:3]1=CN=[CH:4]C1.NC1[CH:1]=[C:2]1CBr>>N[C@H]1[C@H:1]2[C@:2]1(CBr)[C@@H:4]1C[C@@:3]2(F)C=N1
formed C1-C3, C2-C4
barrier 8.0 kcal/mol

F[C:3]1=CN=[CH:4]C1.NC1[CH:1]=[C:2]1CBr>>N[C@H]1[C@@H:1]2[C@@:2]1(CBr)[C@H:4]1C[C@:3]2(F)C=N1
formed C1-C3, C2-C4
barrier 13.4 kcal/mol

FC1=C[N:3]=C[CH2:4]1.NC1[CH:1]=[C:2]1CBr>>N[C@@H]1[C@H:1]([n:3]2cc(F)[cH:4]c2)[C@H:2]1CBr
broken C4-H5; formed C1-N3, C2-H5
barrier 29.1 kcal/mol


COC(O)(O)[NH2:1].N[C:2]1=[CH:3]NOC1>>COC(O)(O)[NH:1][C@@H:3]1NOC[C@H:2]1N
broken N1-H4; formed N1-C3, H4-C2
barrier 54.6 kcal/mol